Calculated reaction path (gas phase, electronic energies; machine-learned potential, ±0.5 kcal/mol)

C#CC/C(CC)=N/O → C=C1CC1(CC)N=O

Reactant (Å):
C 0.2 -0.0 0.7
C 0.6 -0.2 -0.8
N 0.8 -0.4 1.7
O 2.1 -1.0 1.3
C -1.2 0.6 1.0
C -1.2 2.0 0.4
C -1.3 3.1 0.0
C 0.3 -1.6 -1.2
H 0.1 0.5 -1.4
H 1.7 -0.0 -0.8
H 2.5 -1.2 2.2
H -1.3 0.6 2.0
H -1.9 0.0 0.5
H -1.3 4.1 -0.4
H 0.8 -2.4 -0.7
H -0.8 -1.8 -1.2
H 0.6 -1.7 -2.3

Transition state (Å), 63.1 kcal/mol above it:
C -0.1 -0.2 0.6
C 0.4 -0.5 -0.8
N 0.6 -0.0 1.7
O 1.8 0.5 1.4
C -1.5 0.4 0.8
C -0.7 1.6 0.6
C 0.3 2.4 0.6
C 0.1 -2.0 -1.1
H -0.0 0.2 -1.5
H 1.5 -0.3 -0.8
H 1.4 1.6 1.0
H -1.9 0.3 1.8
H -2.2 0.2 -0.0
H 0.5 3.4 0.5
H 0.6 -2.6 -0.4
H -1.0 -2.2 -1.1
H 0.5 -2.2 -2.1

Product (Å), at +18.4 kcal/mol:
C 0.1 0.1 0.5
C 0.6 -0.5 -0.8
N 0.7 -0.3 1.7
O 1.7 -1.0 1.6
C -1.4 0.5 0.7
C -0.3 1.5 0.5
C 0.0 2.8 0.5
C 0.2 -2.0 -0.9
H 0.2 0.0 -1.6
H 1.7 -0.4 -0.9
H 1.1 3.0 0.4
H -1.8 0.3 1.7
H -2.0 0.2 -0.2
H -0.7 3.6 0.6
H 0.7 -2.6 -0.1
H -0.9 -2.1 -0.8
H 0.5 -2.4 -1.9

Bond lengths, start to saddle to product (Å; atoms in order): O4–H11 0.96, 1.28, 4.27; C1–C6 2.46, 1.91, 1.48; C7–H11 6.09, 1.36, 1.08


CCC/C=N/O → CCCC#N.O (loss of water)

Reactant (Å):
C 0.0 -1.4 -0.4
C -0.6 -0.1 -0.0
N -0.0 -1.8 -1.7
O 0.6 -3.0 -1.9
C 0.4 0.8 0.6
C -0.2 2.1 1.0
H 0.5 -2.0 0.3
H -1.1 0.3 -0.9
H -1.4 -0.3 0.7
H 0.6 -3.1 -2.8
H 1.0 0.4 1.4
H 1.2 1.1 -0.2
H -0.9 1.9 1.8
H 0.6 2.8 1.4
H -0.7 2.6 0.2

Transition state (Å), 60.6 kcal/mol above it:
C -0.2 -1.1 -0.9
C -0.8 0.1 -0.2
N -0.3 -1.5 -2.1
O 0.9 -3.1 -1.3
C 0.4 0.9 0.4
C -0.2 2.1 1.2
H 0.4 -2.0 -0.4
H -1.3 0.7 -0.9
H -1.4 -0.3 0.6
H 1.4 -3.9 -1.4
H 0.9 0.2 1.1
H 1.1 1.2 -0.4
H -0.8 1.8 2.0
H 0.6 2.7 1.6
H -0.7 2.7 0.5

Product (Å), at -37.9 kcal/mol:
C -0.3 -0.9 -0.6
C -0.9 0.4 -0.0
N 0.2 -1.9 -0.9
O 1.5 -4.4 -2.0
C 0.2 1.3 0.5
C -0.4 2.6 1.1
H 1.1 -3.6 -1.7
H -1.4 0.8 -0.9
H -1.6 0.1 0.7
H 1.7 -4.9 -1.2
H 0.7 0.7 1.3
H 0.9 1.5 -0.3
H -1.1 2.3 1.9
H 0.4 3.2 1.5
H -0.9 3.1 0.3

Bond lengths, start to saddle to product (Å; atoms in order): C1–H7 1.09, 1.21, 3.22; N3–O4 1.41, 2.12, 3.03; O4–H7 2.34, 1.47, 0.96